Easiest reactions found, calculated (electronic energies, gas phase; relative to separate molecules; machine-learned potential, ±0.7 kcal/mol)

Reactions of C=CN(C)C.[N-]=[N+]=N

| product | barrier (kcal/mol) | reaction energy (kcal/mol) |
|---|---|---|
| CC(N=[N+]=[N-])N(C)C | 10.6 | -18.7 |
| CN(C)C1CN=NN1 | 16.6 | -23.4 |
| CN(C)C1CNN=N1 | 23.5 | -21.4 |
| CN(C)CCN=[N+]=[N-] | 28.9 | -13.5 |

* * *

Reactions of CN(C)/C=C/CN.[N-]=[N+]=N

| product | barrier (kcal/mol) | reaction energy (kcal/mol) |
|---|---|---|
| CN(C)/C=C/C[NH2+]/N=N\[NH-] | 26.3 | 21.9 |

* * *

Reactions of Br.C=C(C)/C=C/N(C)C

| product | barrier (kcal/mol) | reaction energy (kcal/mol) |
|---|---|---|
| C=C(C)CC(Br)N(C)C | 3.4 | -17.9 |
| CC(C)=CC(Br)N(C)C | 5.0 | -19.4 |
| C/C(=C\CN(C)C)CBr | 37.1 | -11.6 |
| CC(/C=C/N(C)C)CBr | 38.3 | -15.2 |
| C=C(C)C(Br)CN(C)C | 41.9 | -10.6 |

* * *

Reactions of Br.CN(C)/C=C/CC#N

| product | barrier (kcal/mol) | reaction energy (kcal/mol) |
|---|---|---|
| CN(C)C(Br)CCC#N | 0.7 | -23.7 |
| CN(C)[C@@H](Br)[C@H]1CC1=N | 25.9 | 16.0 |
| CN(C)/C=C/CC(=N)Br | 27.4 | -5.3 |
| CN(C)/C=C/C/C=N\Br | 73.6 | 17.7 |

* * *

Reactions of Br.C#C/C=C/N(C)C

| product | barrier (kcal/mol) | reaction energy (kcal/mol) |
|---|---|---|
| C#CCC(Br)N(C)C | 3.3 | -18.6 |
| C=C=CC(Br)N(C)C | 4.8 | -18.7 |
| CN(C)CC=C=CBr | 38.7 | -10.0 |

* * *

Reactions of Br.CN(C)/C=C/S(C)=O

| product | barrier (kcal/mol) | reaction energy (kcal/mol) |
|---|---|---|
| CN(C)C(Br)CS(C)=O | -0.3 | -20.9 |
| CN(C)CC(Br)S(C)=O | 41.1 | -11.5 |

* * *

Reactions of Br.CN(C)/C=C/c1ccccc1

| product | barrier (kcal/mol) | reaction energy (kcal/mol) |
|---|---|---|
| CN(C)C(Br)Cc1ccccc1 | 1.8 | -20.1 |
| CN(C)/C=C/C1=CC=CC(Br)C1 | 31.3 | 8.6 |
| CN(C)CC(Br)c1ccccc1 | 34.8 | -11.9 |

* * *

Reactions of Br.CC(=O)C/C=C/N(C)C

| product | barrier (kcal/mol) | reaction energy (kcal/mol) |
|---|---|---|
| CC(=O)CCC(Br)N(C)C | 0.9 | -24.9 |
| CC(=O)CC(Br)CN(C)C | 38.6 | -17.2 |